Isomers by computed energy, kcal/mol (electronic energies, gas phase; best shapes found)

isomer,energy
N[C@@H]1C(=S)[C@@H](O)NCN1O,0.0
NCN(O)C(N)C(=S)C=O,8.8 ± 0.7
N[C@H]1N(O)CN2[C@H](O)[C@@]12S,18.5 ± 0.7

---

isomer,energy
CC(=O)C(C)SO,0.0
C[C@@H]1SO[C@]1(C)O,12.1 ± 0.5
CC1S(=O)C1(C)O,12.7 ± 0.5

---

isomer,energy
FC1=NCC=C1S,0.0
FC1=NCCC1=S,1.4 ± 0.5
FC1=C(S)CC=N1,6.7 ± 0.5
C=C/N=C(/F)C=S,24.7 ± 0.5
FC1=C([S-])CC=[NH+]1,29.5 ± 0.5
C=NC1(F)SC1=C,36.7 ± 0.5
C/C=N\C(F)=C=S,36.9 ± 0.5

---

isomer,energy
CC(CC(=O)F)C(=O)C#N,0.0
C/C(CC(=O)F)=C(/O)C#N,4.3 ± 0.7
CC1=C(C#N)OC(O)(F)C1,4.7 ± 0.7
CC(C)=C(C#N)OC(=O)F,6.0 ± 0.7
C/C(=C/C(O)F)C(=O)C#N,23.6 ± 0.7
CC(/C=C(/O)F)=C(/O)C#N,26.2 ± 0.7

---

isomer,energy
C=C1CC[C@@](C)(O)[C@H]1C,0.0
C/C=C(\C)CCC(C)=O,3.5 ± 0.4
C=C(CC)C(C)C(C)=O,3.8 ± 0.4
C=C(CC)CCC(C)=O,4.7 ± 0.4

---

isomer,energy
C=C(SC(N)=O)C1(F)CS1,0.0
NC1(F)OC/C(=C2/CS2)S1,14.3 ± 0.7
N=C(F)OCC(=S)C1CS1,15.2 ± 0.7
N=C(F)OC/C(S)=C1/CS1,22.7 ± 0.7
N=C(F)S/C(CO)=C1\CS1,25.2 ± 0.7